Calculated barriers for different R in [R]c1cc[nH]n1 ([1,5] hydrogen shift) (gas phase, no zero-point energy; lowest routes found; ±2 kJ/mol)

R = cyclobutyl: c1cc(C2CCC2)n[nH]1 → c1cc(C2CCC2)[nH]n1

R,barrier / kJ/mol,reaction energy / kJ/mol
bromo,212,4
trifluoromethoxy,215,12
carboxy,221,-5
mercapto,208,-1
acetamido,210,2
2-furyl,217,0
methylthio,208,6
cyanomethyl,215,7
carbamoyl,217,4
ethynyl,212,-3
dimethylamino,203,10
chloromethyl,213,4
dihydroxyboryl,215,-11
trifluoromethyl,218,6
hydroxy,221,17
difluoromethyl,220,8
methoxy,209,11
methoxycarbonyl,215,-10
acetyl,218,-3
hydroxymethyl,214,2
chloro,213,6
allyl,212,-2
2-thienyl,212,4
amino,204,11
4-pyridyl,214,6
2-hydroxyethyl,209,-8
carboxymethyl,214,-3
trimethylsilyl,207,-6
fluoro,214,16
formyl,220,-1
isopropenyl,212,2
cyano,220,4
silyl,210,-5
vinyl,212,3
cyclobutyl,209,1
ethyl,209,2
methyl,209,1
propargyl,212,0
fluoromethyl,214,4
cyclopropyl,208,3
aminomethyl,210,-5
methoxymethyl,212,0
nitro,222,0
methylsulfinyl,215,-1
oxiranyl,212,1
tert-butyl,208,1
isopropyl,209,2